Calculated reactions, lowest barriers found (gas phase, electronic energies; products apart; closed-shell steps only)

product, barrier, reaction energy (eV)

NC/C=C(\Cl)CO
[NH3+]C/[C-]=C(\Cl)CO	2.72 ± 0.02	2.53 ± 0.02  ([1,3] hydrogen shift)
Cl.NCC=C=CO	2.94 ± 0.02	1.27 ± 0.02  (loss of hydrogen chloride)
C=C/C(Cl)=C\O.N	3.18 ± 0.02	0.46 ± 0.02  (loss of ammonia)
NCC/C(Cl)=C/O	3.18 ± 0.02	-0.20 ± 0.02  ([1,3] hydrogen shift)
C=C(Cl)CO.C=N	3.39 ± 0.09	1.00 ± 0.02
OC[C@@H](Cl)[C@@H]1CN1	3.42 ± 0.02	0.42 ± 0.02
C=C(Cl)/C=C\N.O	3.59 ± 0.02	0.14 ± 0.02  (loss of water)

C#C/C=C/OC(C=C)S(C)=O
C#C/C=C/O/C=C\C.C=S=O	1.64 ± 0.04	0.53 ± 0.03
C#C/C=C/OC(C=C)[S+]([CH2-])O	2.27 ± 0.04	1.31 ± 0.03  ([1,3] hydrogen shift)
C#CCC1OC(C=C)[S+]([CH2-])O1	2.75 ± 0.04	0.60 ± 0.03

CC1(C)[C@@H](F)[Si@@H]2SC[C@@H]21
C=CC(C)(C)C(F)[SiH]=S	1.00 ± 0.03	0.07 ± 0.03
CC1(C)[C@@H]2SC[C@H]1[Si@@H]2F	1.34 ± 0.03	-1.73 ± 0.03
CC(C)=CCS/[SiH]=C/F	3.13 ± 0.09	1.36 ± 0.03
CC1(C)[C@@H](F)[SiH2][C@@H]1C=S	3.19 ± 0.03	0.99 ± 0.03

C=N/C(C)=C(/C)C(C)C
C/C=C(C)\C(C)=N/CC	2.99 ± 0.03	-0.25 ± 0.03  ([1,5] shift of a group)
CC1=C(C)C(C)CCN1	3.72 ± 0.03	-0.90 ± 0.03
CC1=NCC(C)(C)C1C	4.28 ± 0.03	-1.14 ± 0.03